Lowest calculated barriers found (gas phase, electronic energies; reactants and products apart; ±3 kJ/mol)

CN/C=N/N.N#CSC1CO1
→ CN[C@H](N=N)/N=C/S[C@H]1CO1: barrier 150 kJ/mol   ΔE +9 kJ/mol
→ C/N=C\N(N)C(=N)SC1CO1: barrier 153 kJ/mol   ΔE -35 kJ/mol
→ CN(/C=N/N)C(=N)SC1CO1: barrier 197 kJ/mol   ΔE -71 kJ/mol

O=C1NC2(CCO2)O1
→ N=C1CCO1.O=C=O: barrier 95 kJ/mol   ΔE -63 kJ/mol
→ N=C=O.O=C1CCO1: barrier 125 kJ/mol   ΔE -29 kJ/mol
→ O=C=NC(=O)CCO: barrier 227 kJ/mol   ΔE -93 kJ/mol

C[C@](O)(CS)[C@@H]1C=N1
→ C[C@]1(O)CS[C@@H]2N[C@@H]21: barrier 198 kJ/mol   ΔE -91 kJ/mol
→ C1=CN1.CC(=O)CS: barrier 242 kJ/mol   ΔE +209 kJ/mol
→ C[C@@]1(CS)O[C@@H]2N[C@@H]21: barrier 245 kJ/mol   ΔE +24 kJ/mol
→ C=C(CS)C1C=N1.O: barrier 290 kJ/mol   ΔE +72 kJ/mol
→ C/C(=C\S)C1C=N1.O: barrier 292 kJ/mol   ΔE +64 kJ/mol
→ C=S.C[C@@H](O)[C@@H]1C=N1: barrier 355 kJ/mol   ΔE +131 kJ/mol
→ CC(=O)C1C=N1.CS: barrier 366 kJ/mol   ΔE +54 kJ/mol
→ C1=NC1.CC(=O)CS: barrier 367 kJ/mol   ΔE +69 kJ/mol

CCC/C(=C/O)C(C)F
→ C/C=C(/C=O)CCC.F: barrier 107 kJ/mol   ΔE +7 kJ/mol
→ C/C=C(\C=O)CCC.F: barrier 132 kJ/mol   ΔE +18 kJ/mol
→ C.CCC/C(C=O)=C\F: barrier 289 kJ/mol   ΔE +61 kJ/mol
→ CCC[C@H](C=O)[C@@H](C)F: barrier 290 kJ/mol   ΔE -23 kJ/mol
→ C.CCC/C(C=O)=C/F: barrier 308 kJ/mol   ΔE +57 kJ/mol

C=COC(=C)Cl.CPC(N)=O
→ C=C(Cl)OCCOC(=N)PC: barrier 197 kJ/mol   ΔE -13 kJ/mol
→ C/P=C(/N)O.C=COC(=C)Cl: barrier 256 kJ/mol   ΔE +72 kJ/mol
→ C=C(Cl)OC(C)CPC(N)=O: barrier 337 kJ/mol   ΔE -117 kJ/mol

C=C=C(C)C(C)(Cl)OC
→ C#C/C(C)=C(\C)OC.Cl: barrier 140 kJ/mol   ΔE +75 kJ/mol
→ C=C(Cl)OC.CC#CC: barrier 270 kJ/mol   ΔE +103 kJ/mol
→ C=C=C(C)C(C)=O.CCl: barrier 283 kJ/mol   ΔE -2 kJ/mol
→ CC#CCC.CC(=O)Cl: barrier 339 kJ/mol   ΔE -23 kJ/mol
→ C=C(C)/C(C)=C(\Cl)OC: barrier 387 kJ/mol   ΔE -34 kJ/mol